Calculated barriers (electronic energies, gas phase; relative to separate molecules; closed-shell steps only; from a machine-learned potential, ±0.6 kcal/mol)

**CCOB(C)/C=C/C=N/C**
1. C=CB(C)OCC.[C-]#[N+]C; barrier 96.6 kcal/mol
2. C/N=C/C1CCOB(C)C1; barrier 101.8 kcal/mol

**C/C(F)=C(/C)C(=O)CN**
1. C=C(F)/C(C)=C(\O)CN; barrier 33.2 kcal/mol
2. CC1=C(CN)OC1(C)F; barrier 46.0 kcal/mol
3. C/C(F)=C(/C)C1(O)CN1; barrier 62.9 kcal/mol
4. C=N.CC(=C=O)C(C)F; barrier 67.6 kcal/mol

**CC1CCCC(=O)N1O**
1. CC1CCCC(O)=[N+]1[O-]; barrier 12.2 kcal/mol
2. C=CCCC/C(O)=N/O; barrier 60.2 kcal/mol
3. CC1CCCC(=O)[NH+]1[O-]; barrier 62.2 kcal/mol
4. C/C=C/CC/C(O)=N/O; barrier 70.8 kcal/mol
5. CC1=NC(=O)CCC1.O; barrier 75.9 kcal/mol
6. C/C=C\CC/C(O)=N/O; barrier 77.7 kcal/mol
7. CC1CCC=C([O-])[NH+]1O; barrier 77.9 kcal/mol
8. CC(CCC[C]O)N=O; barrier 99.2 kcal/mol

**O=C=C1CCC1(O)S**
1. OC#CCCC(O)=S; barrier 36.0 kcal/mol
2. O=C=CCCC(O)=S; barrier 36.2 kcal/mol
3. O=C=C1CCC1=O.S; barrier 37.5 kcal/mol
4. O.O=C=C1CCC1=S; barrier 39.5 kcal/mol
5. O=C=CCCC(=O)S; barrier 44.5 kcal/mol
6. CCC(=C=O)C(O)=S; barrier 64.0 kcal/mol

**C=NSC(C)(N)C=O**
1. C=NC=O.CC(N)=S; barrier 45.4 kcal/mol
2. CC(=N)C=O.CN=S; barrier 49.4 kcal/mol
3. C=C(N)C=O.CN=S; barrier 55.6 kcal/mol
4. CC(N)=C=O.CN=S; barrier 61.0 kcal/mol

**CO/C=C\CO.O=c1oocc1Br**
1. CO[C@H](/C=C\O)[C@@H]1OOC(=O)[C@H]1Br; barrier 36.3 kcal/mol
2. CO[C@H](/C=C\O)[C@@]1(O)OOC=C1Br; barrier 45.3 kcal/mol
3. CO[C@H]1OC2=C(Br)[C@H](OO2)[C@H]1CO; barrier 50.7 kcal/mol